Computed reactions, easiest found (gas phase, electronic energies; relative to separate molecules; from a machine-learned potential)

Reactions of C#N.C=C/C=C\c1ccc(N)cc1
→ Nc1ccc(C2C=CCN=C2)cc1: barrier 37.0 ± 0.9 kcal/mol   ΔE -21.6 ± 0.9 kcal/mol
→ C=C=CC(N=C)c1ccc(N)cc1: barrier 57.2 ± 0.9 kcal/mol   ΔE 14.9 ± 0.9 kcal/mol
→ N#CC/C=C/Cc1ccc(N)cc1: barrier 61.6 ± 0.9 kcal/mol   ΔE -25.2 ± 0.9 kcal/mol


Reactions of C#N.C=C/C=C/N(C)C
→ CN(C)C1C=CCC=N1: barrier 21.7 ± 0.6 kcal/mol   ΔE -20.2 ± 0.7 kcal/mol
→ C/C=C\C(C#N)N(C)C: barrier 25.8 ± 0.7 kcal/mol   ΔE -19.7 ± 0.6 kcal/mol
→ CN(C)C1C=CCN=C1: barrier 31.4 ± 0.6 kcal/mol   ΔE -16.3 ± 0.7 kcal/mol
→ CN(C)C/C=C\CC#N: barrier 33.8 ± 0.7 kcal/mol   ΔE -19.2 ± 0.7 kcal/mol
→ CN(C)C=C=CCC=N: barrier 41.8 ± 0.6 kcal/mol   ΔE 8.5 ± 0.6 kcal/mol
→ C=C=CC(C=N)N(C)C: barrier 50.5 ± 0.6 kcal/mol   ΔE 11.9 ± 0.6 kcal/mol
→ C=C=CC(N=C)N(C)C: barrier 58.4 ± 0.6 kcal/mol   ΔE 17.8 ± 0.6 kcal/mol
→ CN(C)C/C=C/CC#N: barrier 59.9 ± 0.6 kcal/mol   ΔE -20.6 ± 0.7 kcal/mol
→ CN(C)/C=C/C1C=NC1: barrier 70.7 ± 2.1 kcal/mol   ΔE 5.1 ± 0.7 kcal/mol


Reactions of C#N.C=C/C=C/B(O)O
→ OB(O)C1C=CCN=C1: barrier 28.5 ± 0.6 kcal/mol   ΔE -24.2 ± 0.6 kcal/mol
→ C/C=C\C(C#N)B(O)O: barrier 34.3 ± 0.6 kcal/mol   ΔE -26.8 ± 0.6 kcal/mol
→ C=C=CC(N=C)B(O)O: barrier 54.3 ± 0.6 kcal/mol   ΔE 12.7 ± 0.6 kcal/mol
→ C/C=C/C(C#N)B(O)O: barrier 59.8 ± 0.7 kcal/mol   ΔE -27.7 ± 0.6 kcal/mol
→ N#CCC/C=C/B(O)O: barrier 73.8 ± 0.7 kcal/mol   ΔE -26.7 ± 0.6 kcal/mol


Reactions of C#N.C=C/C=C/[Si](C)(C)C
→ C[Si](C)(C)C1C=CCC=N1: barrier 27.1 ± 0.7 kcal/mol   ΔE -23.7 ± 0.7 kcal/mol
→ C[Si](C)(C)C=C=CCC=N: barrier 44.5 ± 0.7 kcal/mol   ΔE 1.3 ± 0.7 kcal/mol
→ C=C=CC(C=N)[Si](C)(C)C: barrier 47.9 ± 0.7 kcal/mol   ΔE 4.5 ± 0.7 kcal/mol
→ C=NCC=C=C[Si](C)(C)C: barrier 55.2 ± 0.7 kcal/mol   ΔE 10.0 ± 0.7 kcal/mol
→ C=C=CC(N=C)[Si](C)(C)C: barrier 57.3 ± 0.7 kcal/mol   ΔE 14.1 ± 0.7 kcal/mol
→ C=C(C=N)/C=C/[Si](C)(C)C: barrier 70.2 ± 2.1 kcal/mol   ΔE -10.4 ± 0.7 kcal/mol
→ C=C/C=C(\C=N)[Si](C)(C)C: barrier 94.5 ± 0.9 kcal/mol   ΔE -9.9 ± 0.7 kcal/mol


Reactions of C=C/C=C\C(C)(C)C.F
→ CC(F)/C=C\C(C)(C)C: barrier 45.2 ± 0.7 kcal/mol   ΔE -11.8 ± 0.6 kcal/mol
→ C=CCC(F)C(C)(C)C: barrier 46.1 ± 0.6 kcal/mol   ΔE -14.2 ± 0.6 kcal/mol
→ CC(C)(C)/C=C\CCF: barrier 54.7 ± 0.6 kcal/mol   ΔE -9.0 ± 0.6 kcal/mol
→ C/C=C/C(F)C(C)(C)C: barrier 61.9 ± 0.7 kcal/mol   ΔE -16.2 ± 0.6 kcal/mol
→ CC(C)(C)C/C=C/CF: barrier 63.1 ± 0.7 kcal/mol   ΔE -12.2 ± 0.6 kcal/mol


Reactions of C=C/C=C/S(C)(=O)=O.F
→ C=CC(F)C=S(C)(=O)O: barrier 36.8 ± 0.6 kcal/mol   ΔE 33.2 ± 0.6 kcal/mol
→ C/C=C\C(F)S(C)(=O)=O: barrier 53.6 ± 0.7 kcal/mol   ΔE -7.6 ± 0.6 kcal/mol
→ CS(=O)(=O)C/C=C/CF: barrier 64.0 ± 0.7 kcal/mol   ΔE -10.4 ± 0.6 kcal/mol